Calculated start, saddle point and product (gas phase, no zero-point energy; ±0.6 kcal/mol)

CC(C)(C)N(O)C(=O)Br → C=C(C)C.O/N=C(/O)Br

19
reactant, positions in Å
C 0.8 0.7 1.3
C 0.4 0.1 -0.0
C 0.9 1.0 -1.1
C 0.9 -1.3 -0.2
N -1.1 0.0 -0.1
O -1.6 -0.1 -1.4
C -1.9 -0.7 0.8
O -1.5 -1.1 1.9
Br -3.7 -0.9 0.3
H 0.5 0.0 2.2
H 0.3 1.6 1.5
H 1.8 0.8 1.3
H 1.9 1.1 -1.0
H 0.4 2.0 -1.0
H 0.7 0.6 -2.1
H 0.6 -1.7 -1.2
H 0.6 -2.0 0.6
H 2.0 -1.3 -0.2
H -2.1 0.7 -1.6

19
transition state, 49.4 kcal/mol above the reactant
C 1.0 0.1 1.4
C 0.8 0.1 0.0
C 1.0 1.3 -0.8
C 0.8 -1.2 -0.7
N -1.5 0.4 -0.1
O -2.0 -0.1 -1.4
C -1.9 -0.3 0.9
O -1.5 -0.1 2.0
Br -2.9 -1.9 0.6
H -0.2 0.1 1.8
H 1.4 1.0 1.8
H 1.4 -0.8 1.8
H 2.1 1.4 -1.0
H 0.7 2.2 -0.2
H 0.4 1.3 -1.7
H 0.1 -1.2 -1.5
H 0.5 -2.0 -0.1
H 1.8 -1.4 -1.1
H -2.1 0.7 -1.9

19
product, 24.3 kcal/mol relative to the reactant
C 1.2 0.4 1.7
C 1.3 0.3 0.4
C 1.2 1.5 -0.5
C 1.5 -1.0 -0.3
N -2.0 -0.0 -0.8
O -2.9 -0.0 -1.8
C -2.3 -0.8 0.2
O -1.6 -1.0 1.3
Br -3.8 -1.9 0.2
H -0.8 -0.4 1.2
H 1.1 1.4 2.2
H 1.3 -0.5 2.3
H 2.1 1.6 -1.1
H 1.1 2.4 0.0
H 0.4 1.4 -1.2
H 0.7 -1.2 -1.0
H 1.6 -1.8 0.4
H 2.4 -1.0 -0.9
H -2.5 0.6 -2.4

Changing bonds at start, saddle and product (Å; atoms numbered as listed): C1–H10 1.08, 1.27, 2.21; C2–N5 1.50, 2.38, 3.52; O8–H10 2.27, 1.34, 0.98


N[C@@H]1COC[C@@H]1S → NCCOCC=S

16
reactant, positions in Å
N 0.2 1.4 1.3
C 0.7 0.2 0.6
C 1.2 0.6 -0.8
O 0.7 -0.4 -1.7
C -0.6 -0.8 -1.1
C -0.2 -1.0 0.3
S -1.7 -1.2 1.4
H -0.6 1.8 0.7
H -0.2 1.1 2.2
H 1.5 -0.1 1.2
H 0.8 1.6 -1.1
H 2.3 0.6 -0.9
H -1.3 -0.0 -1.3
H -0.9 -1.7 -1.6
H 0.3 -1.9 0.5
H -2.3 -0.0 1.0

16
transition state, 67.2 kcal/mol above the reactant
N 0.1 1.5 1.4
C 0.6 0.4 0.7
C 0.9 0.8 -0.8
O 0.9 -0.4 -1.5
C -0.4 -1.0 -1.2
C -0.5 -1.2 0.2
S -2.2 -1.2 0.9
H -0.7 1.9 1.0
H -0.1 1.3 2.4
H 1.4 -0.1 1.2
H 0.2 1.5 -1.1
H 1.9 1.2 -0.9
H -1.2 -0.4 -1.6
H -0.4 -2.0 -1.8
H 0.1 -1.9 0.7
H -0.8 -0.3 0.9

16
product, 20.9 kcal/mol relative to the reactant
N 0.8 2.0 1.4
C 0.8 0.7 0.9
C 0.6 0.7 -0.6
O 0.6 -0.6 -1.2
C -0.6 -1.2 -1.3
C -1.1 -1.8 -0.0
S -2.7 -1.8 0.4
H -0.1 2.4 1.4
H 1.1 2.1 2.3
H 1.7 0.2 1.1
H -0.3 1.2 -0.9
H 1.4 1.2 -1.1
H -1.4 -0.6 -1.7
H -0.5 -2.1 -2.0
H -0.3 -2.3 0.6
H -0.0 0.1 1.3

Changing bonds at start, saddle and product (Å; atoms numbered as listed): C2–C6 1.56, 2.05, 3.26; S7–H16 1.34, 1.70, 3.37; C2–H16 3.06, 1.59, 1.09


C=C(C)c1ccc(Cl)cc1.C[O-] → C=C(C)c1[c-]cc(Cl)cc1.CO (hydrogen transfer between molecules)

24
reactant, positions in Å
C -1.0 -2.8 -0.2
C -1.0 -1.4 -0.4
C -2.2 -0.6 -0.3
C 0.3 -0.7 -0.7
C 1.3 -1.3 -1.5
C 2.5 -0.6 -1.7
C 2.6 0.7 -1.2
Cl 4.1 1.5 -1.5
C 1.6 1.3 -0.5
C 0.5 0.6 -0.2
H -0.1 -3.3 -0.3
H -1.9 -3.3 -0.0
H -3.1 -1.3 -0.1
H -2.2 0.2 0.5
H -2.4 -0.1 -1.3
H 1.1 -2.2 -1.9
H 3.2 -1.0 -2.3
H 1.8 2.3 -0.1
H -0.3 1.1 0.4
C -0.9 2.1 2.6
O -1.6 1.8 1.5
H -0.8 3.2 2.7
H 0.2 1.7 2.6
H -1.3 1.7 3.5

24
transition state, 7.5 kcal/mol above the reactant
C -0.9 -3.0 -0.1
C -1.0 -1.6 -0.3
C -2.3 -0.9 -0.4
C 0.3 -0.8 -0.6
C 1.3 -1.4 -1.3
C 2.5 -0.7 -1.5
C 2.6 0.6 -1.0
Cl 4.0 1.5 -1.3
C 1.5 1.2 -0.3
C 0.3 0.5 -0.0
H 0.1 -3.5 -0.0
H -1.8 -3.5 0.1
H -3.1 -1.7 -0.3
H -2.4 -0.2 0.4
H -2.4 -0.4 -1.3
H 1.2 -2.4 -1.7
H 3.3 -1.1 -2.1
H 1.7 2.2 0.1
H -0.8 1.1 0.7
C -1.0 2.6 2.1
O -1.6 1.6 1.4
H -1.7 3.5 2.1
H -0.1 2.9 1.7
H -0.9 2.4 3.2

24
product, 6.5 kcal/mol relative to the reactant
C -0.8 -3.0 0.0
C -0.9 -1.7 -0.3
C -2.3 -1.0 -0.3
C 0.3 -0.8 -0.6
C 1.4 -1.4 -1.2
C 2.5 -0.7 -1.5
C 2.5 0.7 -1.1
Cl 4.0 1.6 -1.5
C 1.4 1.3 -0.5
C 0.2 0.6 -0.2
H 0.1 -3.5 0.1
H -1.7 -3.6 0.2
H -3.1 -1.7 -0.1
H -2.3 -0.2 0.5
H -2.4 -0.5 -1.2
H 1.3 -2.5 -1.5
H 3.4 -1.1 -2.0
H 1.5 2.3 -0.3
H -1.0 1.5 0.5
C -1.0 2.6 2.1
O -1.6 2.2 0.9
H -1.6 3.4 2.6
H 0.0 3.0 1.9
H -0.9 1.8 2.8

Bond lengths, start to saddle to product (Å; atoms in order): C10–H19 1.11, 1.48, 1.74; H19–O21 1.78, 1.16, 1.04